Computed reactions, easiest found (electronic energies, gas phase; products apart)

From CC1=C(SN)CCPO1

| product | barrier (kJ/mol) | reaction energy (kJ/mol) |
|---|---|---|
| CC1=[O+][P-]CCC1SN | 173 ± 3 | 133 ± 3 |
| C=C1OPCCC1=S.N | 218 ± 3 | 71 ± 3 |
| CC1O[P-]CC/C1=[S+]\N | 255 ± 9 | 177 ± 9 |
| C/C(O)=C(/CC=P)SN | 323 ± 3 | 123 ± 3 |
| C=C1OPCCC1SN | 330 ± 3 | 23 ± 3 |
| C=C=C(CCPO)SN | 349 ± 3 | 127 ± 3 |

---

From O[C@@]1(Cl)C[C@]1(O)[C@@H]1BN1P

| product | barrier (kJ/mol) | reaction energy (kJ/mol) |
|---|---|---|
| O[C@]1(/C=[N+]2\[BH2-]P2)C[C@@]1(O)Cl | 98 ± 3 | 3 ± 3 |
| C=C(O)[C@@](O)(Cl)[C@@H]1BN1P | 141 ± 3 | -59 ± 3 |
| OBN(P)/C=C1\CC1(O)Cl | 143 ± 3 | -216 ± 3 |
| C[C@@](O)(Cl)C(=O)[C@@H]1BN1P | 212 ± 9 | -125 ± 3 |
| C[C@@](O)(C(=O)Cl)[C@@H]1BN1P | 250 ± 9 | -125 ± 3 |